Addition, calculated (electronic energies, gas phase; relative to separate molecules; closed-shell steps only)

barrier, reaction energy in kJ/mol
Br.C=CC#N>>C=CC(=N)Br  126 ± 2  -28 ± 2
C1=CCC=C1.N#CO>>N=C(O)C1C=CC=C1  128 ± 2  -119 ± 2
C1=CCC=C1.N#CCC(=O)O>>O=C(O)C=C=NC1C=CCC1  139 ± 3  4 ± 3
N/C(F)=C/[SiH3].NSCCC=O>>NSCCCOC(N)(F)C=[SiH2]  159 ± 3  36 ± 3
CC(=O)NC#N.c1ccoc1>>C/C(=N/C#N)OC1C=COC1  171 ± 3  42 ± 3
Br.N#Cc1ccco1>>N#CC1(Br)CC=CO1  175 ± 3  14 ± 3
Cl.N#C[N+](=O)[O-]>>N=C(Cl)[N+](=O)[O-]  189 ± 2  -96 ± 2
N#CS.NN>>N=C(S)NN  192 ± 1  -88 ± 2
C#[N+][O-].CC#N>>N#CC/C=N\O  202 ± 2  -126 ± 2
C=C(C)C#N.CN>>C=C(C)C(=N)NC  202 ± 2  -60 ± 2
C#CC#N.c1cc[nH]c1>>N#C/C=C/C1C=CN=C1  207 ± 3  -96 ± 3
CCO.N#CCO>>CCOC(=N)CO  207 ± 2  -70 ± 2
N#Cc1ccc(F)cc1.O=CO>>N#C[C@H]1C=CC(F)=C[C@@H]1OC=O  228 ± 4  97 ± 4
CC#N.P>>CC(=N)P  229 ± 1  -16 ± 1
C=CC(=C)C.CC(=O)NC#N>>CC(C)=CCCC(=O)NC#N  231 ± 9  -85 ± 3
CBC.N#Cc1ccncc1>>CB(C)C1(C#N)C=CNC=C1  236 ± 4  -23 ± 3
CC(C)(C)C#N.N>>CC(C)(C)C(=N)N  240 ± 2  -29 ± 2
CC#N.Nc1ccccc1>>C=C=NC1CC=CC=C1N  275 ± 3  168 ± 3
CN.C[Si](C)(C)C#N>>C[Si](C)(C)C(=N)CN  310 ± 3  20 ± 2
CCO.N#CC(=O)O>>N#CC(O)(O)CCO  349 ± 2  -33 ± 2
C=COC.N#CC(N)=O>>C=COC/N=C/C(N)=O  359 ± 9  -51 ± 3
C#[N+][O-].N#CC#N>>N=C=C=NC#[N+][O-]  372 ± 2  169 ± 2
COCC#N.O>>COC/C=N/O  379 ± 2  125 ± 2
N#Cc1ccccc1.c1cc[nH]c1>>C(=Nc1cc[nH]c1)=C1C=CC=CC1  400 ± 9  156 ± 4
Br.C#N>>[CH]NBr  450 ± 8  173 ± 2